Lowest calculated barriers found (electronic energies, gas phase; relative to separate molecules; products apart, ions in contact; closed-shell steps only; from a machine-learned potential)

From CC(C)=C1NCCCN1
→ CC(C)C1=NCCCN1: activation energy 2.24 ± 0.03 eV, reaction energy -0.58 ± 0.03 eV
→ C=CCNC(=N)C(C)C: activation energy 3.16 ± 0.03 eV, reaction energy +0.08 ± 0.03 eV
→ C=CCNC(N)=C(C)C: activation energy 3.31 ± 0.03 eV, reaction energy +0.62 ± 0.03 eV
→ C=NC(NCC)=C(C)C: activation energy 4.74 ± 0.03 eV, reaction energy +0.73 ± 0.03 eV

---

From C[C+](C)COC(F)(F)F
→ CC(C)/C=[O+]/C(F)(F)F: activation energy 0.29 ± 0.03 eV, reaction energy -0.12 ± 0.03 eV

---

From CCO[C@@H](C)[C@H](C)F
→ C=CC(C)OCC.F: activation energy 2.62 ± 0.02 eV, reaction energy +0.69 ± 0.02 eV
→ C=C.C[C@H](O)[C@H](C)F: activation energy 3.00 ± 0.02 eV, reaction energy +0.69 ± 0.02 eV
→ C/C=C(\C)F.CCO: activation energy 3.30 ± 0.02 eV, reaction energy +0.71 ± 0.02 eV

---

From C[C@@]12C[C@]1(Cl)OC=N2
→ C=C(Cl)/C(C)=N\C=O: activation energy 1.87 ± 0.02 eV, reaction energy -0.21 ± 0.03 eV
→ CC1=NCOC(Cl)=C1: activation energy 1.89 ± 0.02 eV, reaction energy -0.42 ± 0.02 eV
→ CC1(NC=O)C=C1Cl: activation energy 3.84 ± 0.02 eV, reaction energy +0.94 ± 0.03 eV

---

From CNC1OCN=C1N=S
→ CNC1OC=N/C1=N/S: activation energy 1.74 ± 0.09 eV, reaction energy -1.30 ± 0.09 eV
→ C/[NH+]=C1\OC[N-]\C1=N\S: activation energy 1.78 ± 0.09 eV, reaction energy -0.43 ± 0.09 eV
→ CNC1OC=[NH+]/C1=N/[S-]: activation energy 2.20 ± 0.09 eV, reaction energy -0.02 ± 0.09 eV
→ C=NC1OCN/C1=N/S: activation energy 2.27 ± 0.09 eV, reaction energy -0.70 ± 0.09 eV
→ C/N=C\C(N=S)=N/CO: activation energy 2.79 ± 0.09 eV, reaction energy +0.73 ± 0.09 eV
→ C=NC1=NS1.CNC=O: activation energy 2.83 ± 0.09 eV, reaction energy +0.33 ± 0.09 eV

---

From CCCC1(C)CC1=C=C=O
→ CCC[C@]12C[C@@]1(C#CO)C2: activation energy 4.04 ± 0.02 eV, reaction energy +1.02 ± 0.02 eV
→ CC[C@H]1[C@]2(C#CO)C[C@]12C: activation energy 4.07 ± 0.02 eV, reaction energy +0.97 ± 0.02 eV

---

From CC1OC=CO1.N/N=C\CO
→ C[C@@H]1OC[C@H](OC/C=N\N)O1: activation energy 1.97 ± 0.03 eV, reaction energy -1.05 ± 0.03 eV

---

From N#C[C@@H](O)[C@H]1O[C@@H]1O
→ N#C[C@@H](O)[C@@H](O)C=O: activation energy 1.72 ± 0.02 eV, reaction energy -0.80 ± 0.02 eV
→ O=CC(O)N=C=CO: activation energy 2.34 ± 0.02 eV, reaction energy +0.67 ± 0.03 eV
→ N#C/C(O)=C/C(O)O: activation energy 2.77 ± 0.02 eV, reaction energy -0.93 ± 0.02 eV
→ N#C[C@@H](O)[C@H](O)C=O: activation energy 2.94 ± 0.02 eV, reaction energy -0.78 ± 0.02 eV
→ N#C/C=C1\OC1O.O: activation energy 3.59 ± 0.02 eV, reaction energy +0.61 ± 0.02 eV
→ N#CC=O.OC1CO1: activation energy 3.96 ± 0.02 eV, reaction energy +1.00 ± 0.02 eV

---

From Nc1nnc(N)[nH]1
→ Nc1nnc([NH3+])[n-]1: activation energy 2.38 ± 0.02 eV, reaction energy +1.26 ± 0.02 eV
→ NC1=NC(N)N=N1: activation energy 2.49 ± 0.02 eV, reaction energy +0.81 ± 0.02 eV
→ N=c1[nH]nc(N)[nH]1: activation energy 2.51 ± 0.02 eV, reaction energy +0.26 ± 0.02 eV
→ N=C1N=NC(N)N1: activation energy 4.47 ± 0.02 eV, reaction energy +1.00 ± 0.02 eV

---

From N#CC1(O)C=C1N
→ N#C/C(O)=C\[C]N: activation energy 1.17 ± 0.02 eV, reaction energy +0.22 ± 0.02 eV
→ N#C/C(O)=C/[C]N: activation energy 1.27 ± 0.02 eV, reaction energy -0.20 ± 0.02 eV
→ C=C(N)C(=O)C#N: activation energy 1.64 ± 0.02 eV, reaction energy -1.62 ± 0.02 eV
→ N#CC1=CC1(N)O: activation energy 2.39 ± 0.03 eV, reaction energy +0.11 ± 0.02 eV

---

From O=C(Cl)CC1CO1.[CH2-][S+](C)C
→ C[S+](C)CC(=O)CC1CO1.[Cl-]: activation energy 0.05 ± 0.03 eV, reaction energy -1.35 ± 0.03 eV
→ C[S+](C)[CH-]C(CO)CC(=O)Cl: activation energy 1.92 ± 0.03 eV, reaction energy -1.71 ± 0.03 eV

---

From CC1C=C(F)C=CC1
→ CC1C=CC=C(F)C1: activation energy 1.92 ± 0.03 eV, reaction energy -0.05 ± 0.02 eV
→ CC1=CC(F)=CCC1: activation energy 1.94 ± 0.03 eV, reaction energy -0.11 ± 0.02 eV
→ C[C@@H]1[C@@H]2CC=C(F)[C@H]12: activation energy 2.82 ± 0.03 eV, reaction energy +0.56 ± 0.02 eV
→ FC1=CCC[C@@H]2C[C@H]12: activation energy 2.82 ± 0.09 eV, reaction energy +0.35 ± 0.02 eV
→ C[C@@H]1[C@H]2CC=C(F)[C@@H]12: activation energy 2.83 ± 0.03 eV, reaction energy +0.52 ± 0.02 eV
→ C[C@@]12CC(F)=C[C@@H]1C2: activation energy 2.88 ± 0.02 eV, reaction energy +0.48 ± 0.02 eV
→ C[C@@H]1C=C[C@H]2[C@H](F)[C@H]21: activation energy 3.38 ± 0.03 eV, reaction energy +0.63 ± 0.02 eV